Calculated barriers (electronic energies, gas phase; relative to separate molecules)

reaction, barrier (eV)
O=C(CC1CC1)C(O)O>>O=CC(O)(O)CC1CC1  1.63 ± 0.02
O=C(CC1CC1)C(O)O>>O.O=CC(=O)CC1CC1  1.95 ± 0.02
O=C(CC1CC1)C(O)O>>O[C@@H]1O[C@@]1(O)CC1CC1  2.08 ± 0.02
O=C(CC1CC1)C(O)O>>O/C(=C/C1CC1)C(O)O  3.10 ± 0.02
O=C(CC1CC1)C(O)O>>C1=CC1.C=C(O)C(O)O  3.40 ± 0.02
O=C(CC1CC1)C(O)O>>OC(O)=C(O)CC1CC1  3.44 ± 0.02
CSC(=O)NON(N)Cl>>CSC(=O)NO.N=NCl  0.71 ± 0.09
CSC(=O)NON(N)Cl>>CS/C(O)=[NH+]/[O-].N=NCl  0.93 ± 0.03
CSC(=O)NON(N)Cl>>CS/C(O)=N\ON(N)Cl  2.04 ± 0.03
C=C1CCC2(C)CN12>>C=C1CCC(C)=NC1  2.26 ± 0.03
C=C1CCC2(C)CN12>>C=C1CCC(=C)NC1  2.85 ± 0.02
C=C1CCC2(C)CN12>>C=C1CC=C(C)CN1  3.27 ± 0.03
C=C1CCC2(C)CN12>>[CH-]=C1CCC2(C)C[NH+]12  3.32 ± 0.03
C=C1CCC2(C)CN12>>C=C1CCC(C)C=N1  3.82 ± 0.02
C=C1CCC2(C)CN12>>C[C@]12CC[C@]3(C)[C@H]1N23  4.71 ± 0.03
CCC1=NCC(=O)N1>>CCC1=NCC(O)=N1  2.36 ± 0.02
CCC1=NCC(=O)N1>>CCC(=N)/N=C\C=O  2.62 ± 0.02
CCC1=NCC(=O)N1>>CC=C=NCC(N)=O  3.18 ± 0.02
CCC1=NCC(=O)N1>>C/C=C1/NCC(=O)N1  3.22 ± 0.02
CCC1=NCC(=O)N1>>CCc1ncc(O)[nH]1  3.34 ± 0.02
CCC1=NCC(=O)N1>>CC/C(N)=N/C=C=O  3.38 ± 0.03
CCC1=NCC(=O)N1>>CCC1=NC(=O)CN1  3.91 ± 0.02
CCC1=NCC(=O)N1>>C=N/C(CC)=N\C=O  4.18 ± 0.09
CC1=CC(=O)O1.S=C1NC1=S>>C[C@@]12OC(=O)[C@@H]1SC1=C(N1)S2  1.17 ± 0.04
O=CC(O)C(=O)COC(F)(F)F>>O/C=C(/O)COC(F)(F)F.[C-]#[O+]  2.03 ± 0.04
O=CC(O)C(=O)COC(F)(F)F>>O=C(COC(F)(F)F)[C@@H]1O[C@H]1O  2.42 ± 0.04
O=CC(O)C(=O)COC(F)(F)F>>O=C/C(O)=C(\O)COC(F)(F)F  2.54 ± 0.04
O=CC(O)C(=O)COC(F)(F)F>>O=C[C@@H]1O[C@@]1(O)COC(F)(F)F  2.83 ± 0.04
O=CC(O)C(=O)COC(F)(F)F>>O/C=C\O.O=C=COC(F)(F)F  2.90 ± 0.04
O=CC(O)C(=O)COC(F)(F)F>>O=C(COC(F)(F)F)/C(O)=C\O  2.93 ± 0.04
O=CC(O)C(=O)COC(F)(F)F>>O=C=CO.O=CCOC(F)(F)F  3.08 ± 0.04
O=CC(O)C(=O)COC(F)(F)F>>O=CC(O)/C(O)=C\OC(F)(F)F  3.12 ± 0.04
O=CC(O)C(=O)COC(F)(F)F>>O=CC(=O)COC(F)(F)F.[C-]#[O+].[H][H]  3.14 ± 0.04